Computed reactions, easiest found (gas phase, electronic energies; products apart; ±2 kJ/mol)

O=C1OC[C@@H]1[C@@H]1CN1

| product | barrier (kJ/mol) | reaction energy (kJ/mol) | kind |
|---|---|---|---|
| C=CC1CN1.O=C=O | 179 | -58 | retro-[2+2] cycloaddition |
| C=O.O=C=CC1CN1 | 245 | 151 | retro-[2+2] cycloaddition |
| C1=NC1.OC1=CCO1 | 293 | 275 |  |
| O[C@@]12OC[C@@H]1[C@@H]1CN12 | 307 | 140 |  |
| O=C=C(CO)C1CN1 | 344 | 70 |  |

CC(N)CN(C)OC=O

| product | barrier (kJ/mol) | reaction energy (kJ/mol) | kind |
|---|---|---|---|
| C/N=C/C(C)N.O=CO | 166 | -99 | loss of formic acid |
| C=NCC(C)N.O=CO | 171 | -90 | loss of formic acid |
| CC(C[NH+](C)[O-])NC=O | 171 | 30 |  |
| C=NC.CC=N.O=CO | 175 | -3 |  |